Isomers, calculated energies in kcal/mol (gas phase, electronic energies; best shapes found; from a machine-learned potential, ±0.6 kcal/mol)

COc1cc(C)[nH]c1N  0.0
COC1=CC(C)=NC1N  6.0
C=C1C=C(OC)C(N)N1  11.4
COC1(N)C=NC(C)=C1  16.3
CO/C=C/C(C)=N\C=N  20.6
CO/C(C=N)=C/C(C)=N  20.9